Calculated relative energies of isomers, kcal/mol (gas phase, no zero-point energy; best shapes found)

O=CNC/C=C/c1ccccc1 < C1=NCCC(c2ccccc2)O1 < C=CC(OC=N)c1ccccc1 < C=C[C@H]1OC=N[C@@]12C=CC=CC2
0.0, 3.5 ± 0.8, 19.0 ± 0.8, 38.0 ± 0.8

O=BCC(=O)Cl < ClC1=COBO1 < O=C=COBCl < O=C(Cl)C1BO1
0.0, 2.6 ± 0.4, 25.2 ± 0.4, 46.4 ± 0.4

CO[C@H]1[C@H](C)[C@H]1C(C)=O < C=CC(/C=C(\C)O)OC < CO[C@H]1[C@H]2C[C@](C)(O)[C@H]21
0.0, 6.7 ± 0.4, 20.0 ± 0.4

O=C1CC(=O)/C(=C\S)O1 < O=C1CC(=O)C(S)C1=O < O=C=C1O[C@]2(CO2)[C@@H]1S < [O+]#C[C@H]1O[C@]2(CO2)[C@@H]1[S-]
0.0, 10.6 ± 0.6, 80.1 ± 0.6, 104.5 ± 2.1

CC1=N[C@H]([C@H](C)N)C=C1 < CC1=N[C@H]([C@@H](C)N)C=C1 < CC(=N)C=C=CC(C)N
0.0, 0.8 ± 0.6, 30.2 ± 0.6

C=C(C)N(N)CC=O < C=COC/C(C)=N\N < C=COCC(=C)NN
0.0, 1.7 ± 0.6, 9.8 ± 0.6